Calculated barriers (gas phase, no zero-point energy; relative to separate molecules; closed-shell steps only; machine-learned potential)

reactant: CSC#C[C:1]#C[C@H:2]1C[C@@:3]1(Cl)[CH3:4]
product: CSC#C[CH:1]=C=[CH:2]C[C:3](Cl)=[CH2:4]
bonds: broken C2–C3, C4–H5; formed C1–H5
barrier: 1.92 ± 0.03 eV

---

reactant: CNC(N)C(=[O:1])[SH:2]
product: CNC(N)C([OH:1])=[S:2]
bonds: broken S2–H3; formed O1–H3
barrier: 1.40 ± 0.02 eV

reactant: C[NH:1][CH:2](C(=O)S)[NH2:3]
product: C[NH2:1].O=C(S)[CH:2]=[NH:3]
bonds: broken N1–C2, N3–H4; formed N1–H4
barrier: 2.29 ± 0.02 eV

reactant: C[NH:1][CH:2](C(=O)S)[NH2:3]
product: C/[N:1]=[CH:2]/C(=O)S.[NH3:3]
bonds: broken N1–H4, C2–N3; formed N3–H4
barrier: 2.44 ± 0.02 eV

reactant: C[NH:1][CH:2](C(=O)S)[NH2:3]
product: C/[N:1]=[CH:2]\C(=O)S.[NH3:3]
bonds: broken N1–H4, C2–N3; formed N3–H4
barrier: 2.59 ± 0.02 eV

reactant: CN[CH:1](N)C(S)=[O:2]
product: CN/[C:1](N)=C(\S)[OH:2]
bonds: broken C1–H3; formed O2–H3
barrier: 3.15 ± 0.02 eV

---

reactant: CO[C@@H]1C[NH:1][C@H:2]1[NH2:3]
product: COC(C[NH2:1])[CH:2]=[NH:3]
bonds: broken N1–C2, N3–H4; formed N1–H4
barrier: 2.50 ± 0.02 eV

---

reactant: C1CC1/[N:4]=N/[SH:3].N=C1OC[N:2]=[CH:1]1
product: N=C1OC[NH:2][CH:1]1[N:4](N=[S:3])C1CC1
bonds: broken S3–H5; formed C1–N4, N2–H5
barrier: 0.94 ± 0.04 eV

reactant: C1=NCO[C:2]1=[NH:1].C1CC1/N=N/[SH:3]
product: C1=NCO[C:2]1([NH2:1])[S:3]/N=N/C1CC1
bonds: broken S3–H4; formed N1–H4, C2–S3
barrier: 1.02 ± 0.04 eV

reactant: N=C1O[CH2:2]N=[CH:1]1.S/[N:3]=[N:4]/C1CC1
product: N=C1O[CH:2]=N[CH:1]1[N:4](C1CC1)[NH:3]S
bonds: broken C2–H5; formed C1–N4, H5–N3
barrier: 1.80 ± 0.04 eV

reactant: N=C1OC[N:2]=[CH:1]1.S/[N:3]=N/[CH:4]1CC1
product: N=C1OC[N:2]([N:3](S)N=[C:4]2CC2)[CH2:1]1
bonds: broken C4–H5; formed C1–H5, N2–N3
barrier: 2.74 ± 0.04 eV

---

reactant: C[C:1](N)(C1=C([OH:3])NC1)[OH:2]
product: C/[C:1](N)=C1/CNC1=[O:3].[OH2:2]
bonds: broken C1–O2, O3–H4; formed O2–H4
barrier: 1.02 ± 0.03 eV

reactant: CC(N)(O)C1=C(O)[NH:1][CH2:2]1
product: CC(N)(O)C(C(O)=[NH:1])=[CH2:2]
bonds: broken N1–C2
barrier: 1.20 ± 0.03 eV

reactant: C[C:1](C1=C(O)NC1)([NH2:2])[OH:3]
product: C[C:1](C1=C(O)NC1)=[O:3].[NH3:2]
bonds: broken C1–N2, O3–H4; formed N2–H4
barrier: 1.57 ± 0.03 eV

reactant: C[C:1](C1=C(O)NC1)([NH2:2])[OH:3]
product: C[C:1](C1=C(O)NC1)=[NH:2].[OH2:3]
bonds: broken C1–O3, N2–H4; formed O3–H4
barrier: 1.97 ± 0.03 eV

reactant: CC(N)(O)C1=[C:1]([OH:2])[NH:3]C1
product: CC(N)(O)C(C[NH2:3])=[C:1]=[O:2]
bonds: broken C1–N3, O2–H4; formed N3–H4
barrier: 2.40 ± 0.03 eV

---

reactant: C[C@H](CN)[C@@:3]1(C)C[C@H:2]1[CH2:1]C
product: C[C@H](CN)[C@@H:3](C)C/[CH:2]=[CH:1]/C
bonds: broken C1–H4, C2–C3; formed C3–H4
barrier: 3.29 ± 0.09 eV

reactant: CC[C@H:1]1[CH2:2][C@@:3]1(C)[C@@H](C)CN
product: CC[C:1](=[CH2:2])[C@@H:3](C)[C@@H](C)CN
bonds: broken C1–H4, C2–C3; formed C3–H4
barrier: 3.30 ± 0.09 eV

reactant: CC[C@H]1C[C@@]1(C)[C@@H:1](C)[CH2:2][NH2:3]
product: CC[C@H]1C[C@@]1(C)[C:1](C)=[CH2:2].[NH3:3]
bonds: broken C1–H4, C2–N3; formed N3–H4
barrier: 3.31 ± 0.03 eV

reactant: CC[C@H]1C[C@@]1(C)[C@@H:1](C)[CH2:2][NH2:3]
product: CC[C@H]1C[C@@]1(C)[CH2:1]C.[CH2:2]=[NH:3]
bonds: broken C1–C2, N3–H4; formed C1–H4
barrier: 4.84 ± 0.03 eV

---

reactant: S=C[C:1]12C=[C:2]1OCN2
product: [S-]/C=[C:1]1/C=[C:2]=[O+]CN1
bonds: broken C1–C2
barrier: 0.18 ± 0.03 eV

---

reactant: C1=NCC1[N:2]=[CH2:1].CCO[CH:3]1N=[CH:4]1
product: CCO[C:3]1=N[C@H:4]1[CH2:1][NH:2][C@H]1C=NC1
bonds: broken C3–H5; formed C1–C4, N2–H5
barrier: 1.46 ± 0.04 eV